Computed barriers for different R in [R]C#C with imidazole ([4+2] cycloaddition) (gas phase, no zero-point energy; relative to separate molecules; lowest routes found; machine-learned potential, ±0.6 kcal/mol)

R = 2-furyl: C#Cc1ccco1.c1c[nH]cn1 → C1=N[C@@H]2C=C(c3ccco3)[C@H]1N2

R,barrier / kcal/mol,reaction energy / kcal/mol
2-furyl,27.9,-10.5
ethyl,31.9,-6.1
amino,30.9,-11.9
cyanomethyl,28.9,-9.6
H,31.1,-7.0